Calculated start, saddle point and product (gas phase, electronic energies; ±0.6 kcal/mol)

C=NC(=C)NC(=C)CBr → C=[NH+]C(=C)[N-]C(=C)CBr ([1,3] hydrogen shift)

18
reactant, positions in Å
C -0.8 -2.1 -2.3
N -0.1 -1.1 -2.0
C 0.3 -0.9 -0.7
C 0.8 -1.9 0.1
N 0.2 0.4 -0.4
C 0.1 1.0 0.9
C 0.1 0.4 2.1
C 0.2 2.5 0.8
Br -1.2 3.3 -0.3
H -1.1 -2.3 -3.3
H -1.2 -2.8 -1.5
H 0.8 -2.9 -0.3
H 1.2 -1.7 1.1
H -0.1 1.0 -1.2
H -0.0 -0.6 2.2
H 0.0 1.1 3.0
H 1.1 2.9 0.3
H 0.2 3.0 1.8

18
transition state, 45.6 kcal/mol above the reactant
C -0.4 -1.9 -2.6
N -0.1 -1.0 -1.8
C 0.1 -1.0 -0.3
C 0.2 -2.1 0.4
N 0.2 0.4 -0.2
C 0.2 1.1 0.9
C 0.2 0.6 2.2
C 0.3 2.6 0.7
Br -1.3 3.3 -0.2
H -0.6 -1.7 -3.6
H -0.5 -3.0 -2.2
H 0.1 -3.1 -0.1
H 0.4 -2.1 1.5
H -0.0 0.2 -1.6
H 0.1 -0.4 2.4
H 0.2 1.4 3.0
H 1.1 2.8 -0.0
H 0.4 3.1 1.6

18
product, 35.2 kcal/mol relative to the reactant
C -0.3 -2.0 -2.5
N -0.1 -1.0 -1.8
C 0.1 -0.8 -0.4
C 0.2 -2.0 0.3
N 0.2 0.5 -0.3
C 0.2 1.1 1.0
C 0.1 0.6 2.2
C 0.3 2.6 0.8
Br -1.4 3.4 0.1
H -0.5 -1.9 -3.6
H -0.4 -3.0 -2.0
H 0.2 -2.9 -0.1
H 0.4 -1.9 1.4
H -0.0 -0.1 -2.3
H -0.0 -0.4 2.4
H 0.1 1.3 3.1
H 1.1 2.9 0.1
H 0.4 3.1 1.8

Changing bonds at start, saddle and product (Å; atoms numbered as listed): N5–H14 1.01, 1.42, 2.08; N2–H14 2.28, 1.21, 1.02